Isomers by computed energy, eV (gas phase, no zero-point energy; best shapes found; machine-learned potential, ±0.03 eV)

N#CC(=O)/N=C\C=O < O=C=C(N=O)C1C=N1 < O=C=C=NOC1C=N1
0.00, 3.32, 4.15

CC1=C(C(C)C)NCS1 < C=C=C(NCS)C(C)C < C=C/C(=[NH+]\C[S-])C(C)C < C=C=C([NH2+]C[S-])C(C)C
0.00, 1.34, 1.50, 2.47

C=C(C)/C(CC)=N/OC(C)=O < C=C(C)/C(CCC(C)=O)=N/O < CC1=CC/C(=N\O)C(C)CO1 < C=C1CC/C(=N\O)C(C)CO1 < CC(=O)CCC1=C(C)CN1O
0.00, 0.24, 0.49, 0.64, 1.27

N=C(O)Cc1cccs1 < O/N=C\Cc1cccs1 < ON[C]Cc1cccs1 < O=N[C@H]1C[C@@]12CC=CS2 < O=N[C@H]1C[C@@H]2SC=C[C@@H]12
0.00, 1.84, 3.57, 3.62, 4.49